Calculated reactions (gas phase, no zero-point energy; reactants and products apart; from a machine-learned potential)

BrNC(N=[CH2:2])=[O:3].SC1CN([CH3:1])C1 → SC1CN([CH2:1][O:3]/C(=N\[CH3:2])NBr)C1 (addition): broken C1–H4; formed C1–O3, H4–C2; barrier 40.6 ± 0.8 kcal/mol; ΔE -5.5 ± 0.8 kcal/mol

BrNC(N=[CH2:2])=[O:3].CN1C[CH:1](S)C1 → CN1C[C:1](S)([CH2:2]/N=C(/NBr)[OH:3])C1 (addition): broken C1–H4; formed C1–C2, H4–O3; barrier 43.9 ± 0.8 kcal/mol; ΔE -17.1 ± 0.8 kcal/mol

---

CC(C(S)=[S:2])=[CH2:1] → CC1=C(S)[S:2][CH2:1]1 (ring closure (ring of 4)): formed C1–S2; barrier 33.1 ± 0.4 kcal/mol; ΔE +6.7 ± 0.4 kcal/mol

CC(=[CH2:1])[C:2](=S)[SH:3] → CC([CH2:1][SH:3])=[C:2]=S ([1,3] shift of a group): broken C2–S3; formed C1–S3; barrier 51.1 ± 0.4 kcal/mol; ΔE +10.7 ± 0.4 kcal/mol

---

CCC1[BH:1][C:2](=N)[O:3]1 → CCC1[BH-:1]([C:2]#[NH+])[O:3]1 ([1,2] shift of a group): broken C2–O3; formed B1–O3; barrier 6.8 ± 0.5 kcal/mol; ΔE -8.5 ± 0.5 kcal/mol

CC[CH:1]1[BH:2][C:3](=N)[O:4]1 → CC[C:1]([BH2-:2][C:3]#[NH+])=[O:4] (rearrangement): broken C1–H5, C3–O4; formed B2–H5; barrier 14.2 ± 0.5 kcal/mol; ΔE -13.0 ± 0.5 kcal/mol

C[CH2:1][CH:2]1[BH:3][C:4](=N)[O:5]1 → C[CH2:1][BH-:3]([CH:2]=[O:5])[C:4]#[NH+] (rearrangement): broken C1–C2, C4–O5; formed C1–B3; barrier 24.0 ± 0.5 kcal/mol; ΔE -9.5 ± 0.5 kcal/mol

CC[CH:1]1[BH:2][C:3](=[NH:4])[O:5]1 → CC[CH:1]1[BH:2][NH:4][C:3]1=[O:5] (rearrangement): broken C1–O5, B2–C3; formed C1–C3, B2–N4; barrier 42.1 ± 0.5 kcal/mol; ΔE -55.2 ± 0.5 kcal/mol

---

CC[C:1](C)(Br)[SiH2:2][O:3][F:4] → CC[C:1](C)(Br)[O:3][SiH2:2][F:4] (rearrangement): broken C1–Si2, O3–F4; formed C1–O3, Si2–F4; barrier 22.5 ± 2.1 kcal/mol; ΔE -125.4 ± 0.6 kcal/mol

CCC(C)(Br)[SiH2:1][O:2][F:3] → CC[C@@](C)(Br)[Si@@H:1]([OH:2])[F:3] (rearrangement): broken Si1–H4, O2–F3; formed Si1–F3, O2–H4; barrier 25.6 ± 0.6 kcal/mol; ΔE -141.2 ± 0.6 kcal/mol

CC[C:1](C)([Br:2])[SiH2:3]OF → CC[C@@H:1](C)[Si@@H:3](OF)[Br:2] (rearrangement): broken C1–Br2, Si3–H4; formed C1–H4, Br2–Si3; barrier 43.6 ± 0.6 kcal/mol; ΔE -33.1 ± 0.6 kcal/mol

CC[C:1]([SiH2]OF)([CH3:2])[Br:3] → CC[C:1]([SiH2]OF)=[CH2:2].[BrH:3] (loss of hydrogen bromide): broken C1–Br3, C2–H4; formed Br3–H4; barrier 51.5 ± 0.6 kcal/mol; ΔE +22.1 ± 0.6 kcal/mol

C[CH2:1][C:2](C)([SiH2]OF)[Br:3] → C/[CH:1]=[C:2](\C)[SiH2]OF.[BrH:3] (loss of hydrogen bromide): broken C1–H4, C2–Br3; formed Br3–H4; barrier 53.8 ± 0.6 kcal/mol; ΔE +19.8 ± 0.6 kcal/mol